Calculated reactions, lowest barriers found (electronic energies, gas phase; products apart)

product, reaction energy, barrier (kcal/mol)

**CC(C=O)OC(=O)P**
C[C@@H]1OC(=P)O[C@@H]1O	8.6 ± 0.6	45.4 ± 0.6
CC1=COC(O)(P)O1	15.2 ± 0.6	48.9 ± 0.6
C=CC=O.O=C(O)P	14.2 ± 0.6	52.3 ± 0.6
CC(C=O)OC(O)=P	18.2 ± 0.6	52.5 ± 0.6
CC(O)C=O.O=C=P	18.1 ± 0.6	56.8 ± 0.6
C[C@@H]1O[C@@H](P)OC1=O	-2.7 ± 0.6	66.2 ± 0.6
C[C@@H]1OC(=O)P[C@@H]1O	-8.8 ± 0.6	67.8 ± 0.6
C/C(=C\O)OC(=O)P	10.1 ± 0.6	71.9 ± 0.6
CC=C=O.O=C(O)P	14.7 ± 0.6	72.4 ± 0.6

**CCO/C(=C/O)C(C)(C)S**
CCOC(C=O)=C(C)C.S	8.7 ± 0.7	35.0 ± 0.7
C=C.CC(C)(S)C(=O)CO	4.5 ± 0.7	53.0 ± 0.7
CCOC(C=[OH+])C(C)(C)[S-]	49.1 ± 2.1	61.5 ± 2.1
C.CCO/C(C=O)=C(/C)S	7.1 ± 0.7	65.8 ± 0.7
CCOC(C=O)C(C)(C)S	-7.9 ± 0.7	66.6 ± 0.7
CCSC(C)(C)/C(O)=C\O	-7.2 ± 0.7	71.6 ± 0.7
CC(C)=S.CCO/C=C/O	22.2 ± 0.7	82.5 ± 0.7

**N/C(=C\N=O)P1CC1**
N=C(/C=N\O)P1CC1	-5.5 ± 0.6	3.0 ± 0.6
NC1=PCCC1N=O	-12.5 ± 0.6	50.4 ± 2.1
[O-]/N=C/C1=PCC[NH2+]1	11.1 ± 0.6	52.3 ± 2.1
NC(=C=NO)P1CC1	12.3 ± 0.6	57.6 ± 0.6
C=C/P=C(/N)CN=O	12.3 ± 0.6	62.7 ± 2.1
N[C@@]1(/C=N/O)[C@@H]2CP21	-1.1 ± 0.6	67.2 ± 0.6

**C[C@@H]1CS[C@H]1C=N**
CC1C=CNSC1	-1.9 ± 0.5	47.7 ± 2.1
C/C=C/C=N.C=S	26.8 ± 0.5	50.8 ± 2.1
CC(C=S)/C=C\N	0.6 ± 0.5	53.9 ± 2.1
C=CC.N=CC=S	26.4 ± 0.5	62.6 ± 2.1
C=C(C)C(S)C=N	2.5 ± 0.5	67.2 ± 2.1
CC1CS/C1=C/N	1.9 ± 0.5	68.3 ± 0.5

**BrC1NC2=C(CC2)O1**
Br.C1=NC2=C(CC2)O1	1.2 ± 0.6	9.1 ± 0.6
[O-]C1=C(/[NH+]=C\Br)CC1	-4.6 ± 0.6	21.3 ± 0.6
C=C1NC(Br)OC1=C	-34.3 ± 0.6	32.9 ± 0.6

**C=C1C(=S)C/C1=C/N**
CC1=C(C=N)CC1=S	-5.5 ± 0.6	31.6 ± 0.6